Calculated reactions, lowest barriers found (electronic energies, gas phase; reactants and products apart; machine-learned potential)

CC1[SiH2]C1(C)C
* C=C(C)C(C)[SiH3], reaction energy -11.2 ± 0.4 kcal/mol   barrier 43.4 ± 0.4 kcal/mol


C/C=C(\F)C#N.C[C@@H]1[SiH2][C@H]1C
* C/C=C(\F)C1=N[SiH2][C@@H](C)[C@@H]1C, reaction energy -57.0 ± 0.8 kcal/mol   barrier 35.0 ± 0.8 kcal/mol


C/C=C(/CN)SCCO
* C=CO.CCC(=S)CN, reaction energy +15.9 ± 0.6 kcal/mol   barrier 48.6 ± 0.6 kcal/mol
* C=CC(=S)CN.CCO, reaction energy +18.8 ± 0.6 kcal/mol   barrier 67.4 ± 2.1 kcal/mol  (loss of ethanol)
* C=CC(=C)SCCO.N, reaction energy +14.3 ± 0.6 kcal/mol   barrier 76.8 ± 0.7 kcal/mol  (loss of ammonia)
* CC(CCO)C(=S)CN, reaction energy -1.9 ± 0.6 kcal/mol   barrier 82.2 ± 2.1 kcal/mol  ([1,3] shift of a group)
* C/C=C\SCCO.C=N, reaction energy +24.5 ± 0.6 kcal/mol   barrier 106.9 ± 0.6 kcal/mol


SC#CC#CC1=COCCC1
* C(#CC1=CS1)C1=COCCC1, reaction energy +18.0 ± 0.8 kcal/mol   barrier 40.4 ± 0.8 kcal/mol


C[C@@]1(CO)S[C@@]1(N)S
* CC(S)(CO)C(N)=S, reaction energy -14.0 ± 0.6 kcal/mol   barrier 10.5 ± 0.6 kcal/mol
* CC([S-])(CO)C(=[NH2+])S, reaction energy +11.7 ± 0.6 kcal/mol   barrier 21.4 ± 0.6 kcal/mol  (ring opening)
* C[C@@]1(CO)S[C@@]1([NH3+])[S-], reaction energy +17.1 ± 0.6 kcal/mol   barrier 32.7 ± 0.6 kcal/mol  ([1,3] hydrogen shift)
* CC1(CO)SC1=N.S, reaction energy +22.7 ± 0.6 kcal/mol   barrier 57.0 ± 0.6 kcal/mol  (loss of hydrogen sulfide)
* C/C(=C\O)C(N)(S)S, reaction energy +6.5 ± 0.6 kcal/mol   barrier 61.6 ± 0.6 kcal/mol


O=C1C[C@@H](Br)[C@H](F)O1
* O=CC(Br)CC(=O)F, reaction energy +8.5 ± 0.6 kcal/mol   barrier 51.9 ± 0.6 kcal/mol
* O=C1C[C@H](F)[C@@H](Br)O1, reaction energy +4.9 ± 0.6 kcal/mol   barrier 57.6 ± 0.6 kcal/mol
* Br.O=C1C=CC(F)O1, reaction energy +19.5 ± 0.6 kcal/mol   barrier 61.3 ± 0.6 kcal/mol  (loss of hydrogen bromide)
* F.O=C1CC(Br)=CO1, reaction energy +21.0 ± 0.6 kcal/mol   barrier 65.4 ± 0.6 kcal/mol  (loss of hydrogen fluoride)
* O=CCC(Br)C(=O)F, reaction energy +11.0 ± 0.6 kcal/mol   barrier 74.8 ± 0.6 kcal/mol
* C=CC(F)OC(=O)Br, reaction energy +22.7 ± 0.6 kcal/mol   barrier 79.2 ± 0.6 kcal/mol
* O=C1O[C@@H](F)[C@@H]1CBr, reaction energy +16.7 ± 0.6 kcal/mol   barrier 85.7 ± 0.6 kcal/mol